Computed reactions, easiest found (gas phase, no zero-point energy; reactants and products apart; closed-shell steps only; from a machine-learned potential, ±0.8 kcal/mol)

{
  "reactant": "CC(=O)C/C=C/OCB(O)O",
  "reactions_kcal_mol": [
    {
      "product": "C[C@@H]1C=C[C@@H](OCB(O)O)O1",
      "barrier": 66,
      "reaction_energy": 2
    },
    {
      "product": "C/C(O)=C\\C=C\\OCB(O)O",
      "barrier": 68,
      "reaction_energy": 7,
      "type": "[1,3] hydrogen shift"
    },
    {
      "product": "CC(=O)CC1COCB(O)O1",
      "barrier": 74,
      "reaction_energy": -4
    },
    {
      "product": "C.O=C=C/C=C/OCB(O)O",
      "barrier": 95,
      "reaction_energy": 24,
      "type": "loss of methane"
    }
  ]
}

{
  "reactant": "C=CC=C=CC.OC1C/C1=C\\Cl",
  "reactions_kcal_mol": [
    {
      "product": "C/C=C1\\C=CC[C@@]2(C[C@@H]2O)[C@H]1Cl",
      "barrier": 18,
      "reaction_energy": -75,
      "type": "[4+2] cycloaddition"
    },
    {
      "product": "C/C=C1/C=CC[C@@H](Cl)[C@@]12C[C@@H]2O",
      "barrier": 18,
      "reaction_energy": -72,
      "type": "[4+2] cycloaddition"
    },
    {
      "product": "C=C[C@@H](C#CC)[C@@H](Cl)[C@@H]1C[C@@H]1O",
      "barrier": 30,
      "reaction_energy": -35,
      "type": "addition"
    },
    {
      "product": "C=C[C@@H](/C=C\\C)[C@@H](Cl)C1=C[C@@H]1O",
      "barrier": 40,
      "reaction_energy": -24,
      "type": "addition"
    },
    {
      "product": "C/C=C\\C(=C/C)C1(O)C/C1=C\\Cl",
      "barrier": 48,
      "reaction_energy": -39,
      "type": "addition"
    }
  ]
}

{
  "reactant": "ClC1=C(Cl)B1.SC1CNSC1",
  "reactions_kcal_mol": [
    {
      "product": "SC1CS[NH+]2[BH-](/C(Cl)=C/Cl)C12",
      "barrier": 44,
      "reaction_energy": -38
    },
    {
      "product": "ClB/C(=C/Cl)SC1CNSC1",
      "barrier": 47,
      "reaction_energy": -60
    },
    {
      "product": "B=C(Cl)[C@@H](Cl)S[C@H]1CNSC1",
      "barrier": 50,
      "reaction_energy": 6
    }
  ]
}